Isomers, calculated energies in kcal/mol (electronic energies, gas phase; best shapes found; ±0.6 kcal/mol)

isomer,energy
C=C1N=CC(=O)C1C,0.0
C=CC1(O)C=NC1=C,43.8
C=C1N=C[C@]12O[C@H]2C,53.3
C=COC1=CNC1=C,59.2
C=C=N/C=C1/OC1C,59.3
CC1CC2=NC=C2O1,85.5
CC1OCC2=NC=C21,89.7

isomer,energy
[SiH3]C1=NOCC1,0.0
C/C=C(/[SiH3])N=O,27.4
C=CC([SiH3])N=O,28.5
[SiH2]=C1CCON1,37.0

isomer,energy
Fc1ccc(C2=NOCC2)cc1,0.0
C/C=C(\N=O)c1ccc(F)cc1,25.9
C=CC(N=O)c1ccc(F)cc1,32.6
Fc1ccc(C2=CC[OH+][N-]2)cc1,59.4

isomer,energy
NC1=NC[C@H](O)[C@@H](S)C1,0.0
N=C1C[C@H](S)[C@@H](O)CN1,2.0
NC1=C[C@H](S)[C@@H](O)CN1,7.0
N[C@]12C[C@H](S1)[C@@H](O)CN2,15.9
N/C(CCS)=N/CC=O,16.1
C/N=C(/N)CC(S)C=O,17.4
C[C@H](S)[C@@H](O)CN=C=N,19.4